Calculated reaction energies (gas phase, electronic energies; relative to separate molecules; products in contact)

# CC#CCS.O=[O+][O-]
- CC1=C(CS)OOO1: energy change -65.1 ± 0.6 kcal/mol
- CC#CC(S)OOO: energy change -43.2 ± 0.6 kcal/mol

---

# O=[O+][O-].SCc1ccccc1
- SC[C@]12C=CC=C[C@H]1OOO2: energy change -24.3 ± 0.8 kcal/mol
- O=[S+]Cc1ccccc1.[O-]O: energy change -50.0 ± 2.1 kcal/mol
- SCC1=CC=C[C@H]2OOO[C@@H]12: energy change -23.0 ± 0.9 kcal/mol
- O=[O+]O.[S-]Cc1ccccc1: energy change -0.3 ± 2.2 kcal/mol

---

# O=[O+][O-].SCC1CCC1
- O=[S+]CC1CCC1.[O-]O: energy change -46.8 ± 2.1 kcal/mol
- [O-]OO.[SH+]=CC1CCC1: energy change +10.3 ± 2.1 kcal/mol